Reactions found by calculation (gas phase, electronic energies; relative to separate molecules; products apart, ions in contact; closed-shell steps only; from a machine-learned potential)

reactant: C1SC[N:3]2[C:2]1([Br:1])[O:4]2
product: C1SC[N:3]([Br:1])[C:2]1=[O:4]
bonds: broken Br1–C2, N3–O4; formed Br1–N3
barrier: 30 ± 2 kcal/mol
reaction energy: -39 ± 1 kcal/mol

reactant: C1S[CH2:3][N:4]2[C:2]1([Br:1])[O:5]2
product: C1S[CH:3]=[NH+:4][C:2]1=[O:5].[Br-:1]
bonds: broken Br1–C2, C3–H6, N4–O5; formed N4–H6
barrier: 34 ± 1 kcal/mol
reaction energy: -39 ± 1 kcal/mol

reactant: CNC1=[CH:1]CC[C:2]1(NC)[O:3][CH3:4]
product: CNC1=[C:2](NC)CC[CH2:1]1.[O:3]=[CH2:4]
bonds: broken C2–O3, C4–H5; formed C1–H5
barrier: 46 ± 1 kcal/mol
reaction energy: 18 ± 1 kcal/mol

reactant: CNC1=[CH:1]CC[C:2]1(OC)[NH:3][CH3:4]
product: CNC1=[C:2](OC)CC[CH2:1]1.[NH:3]=[CH2:4]
bonds: broken C2–N3, C4–H5; formed C1–H5
barrier: 64 ± 1 kcal/mol
reaction energy: 26 ± 1 kcal/mol

reactant: CNC1=CC[CH2:1][C:2]1(NC)[O:3]C
product: CNC1=CC[CH:1]=[C:2]1NC.C[OH:3]
bonds: broken C1–H4, C2–O3; formed O3–H4
barrier: 68 ± 1 kcal/mol
reaction energy: 13 ± 1 kcal/mol

reactant: CNC1(OC)[C:1](NC)=[CH:2]C[CH2:3]1
product: CN[C@@]1(OC)[C@@:1]2(NC)[CH2:2]C[C@@H:3]12
bonds: broken C3–H4; formed C1–C3, C2–H4
barrier: 88 ± 1 kcal/mol
reaction energy: 36 ± 1 kcal/mol

reactant: C=CC#[C:1][C:2]1(CN)CCC[NH:3]1
product: C=CC#[CH:1].NC[C:2]1=[N:3]CCC1
bonds: broken C1–C2, N3–H4; formed C1–H4
barrier: 58 ± 1 kcal/mol
reaction energy: 16 ± 1 kcal/mol

reactant: N[CH2:3]C1([C:2]#CC=[CH2:1])CCCN1
product: N[C@H:3]1[C@]2(CCCN2)[C:2]1=C=C[CH3:1]
bonds: broken C3–H4; formed C1–H4, C2–C3
barrier: 72 ± 1 kcal/mol
reaction energy: 16 ± 1 kcal/mol

reactant: C=C[C:1]#[C:2]C1(CN)CCC[NH:3]1
product: C=C/[CH:1]=[C:2]1\C2(CN)CCC[N:3]21
bonds: broken N3–H4; formed C1–H4, C2–N3
barrier: 86 ± 1 kcal/mol
reaction energy: 1 ± 1 kcal/mol

reactant: C=CC#CC1(CN)C[CH2:1][CH2:2][NH:3]1
product: C=CC#CC(CN)(C[CH3:1])[N:3]=[CH2:2]
bonds: broken C1–C2, N3–H4; formed C1–H4
barrier: 107 ± 1 kcal/mol
reaction energy: 13 ± 1 kcal/mol

reactant: C[C@@:1]12NCC[C@@H:4]1[O:3][CH2:2]2
product: C[C:1](NCC[CH:4]=[O:3])=[CH2:2]
bonds: broken C1–C4, C2–O3
barrier: 66 ± 1 kcal/mol
reaction energy: -5 ± 1 kcal/mol

reactant: C[C@@:1]12NCC[C@@H:4]1[O:3][CH2:2]2
product: C[C:1]1=[CH:4]CCN1.[CH2:2]=[O:3]
bonds: broken C1–C2, O3–C4
barrier: 66 ± 1 kcal/mol
reaction energy: 11 ± 1 kcal/mol

reactant: C[C@]12C[O:1][C@H:2]1[CH2:3]CN2
product: CC1(C[OH:1])NC[CH:3]=[CH:2]1
bonds: broken O1–C2, C3–H4; formed O1–H4
barrier: 67 ± 1 kcal/mol
reaction energy: -7 ± 1 kcal/mol

reactant: C[C@]12[C@H](CC[NH:2]1)O[CH2:1]2
product: C[C@]12[C@H](CC[NH2+:2]1)O[CH-:1]2
bonds: broken C1–H3; formed N2–H3
barrier: 77 ± 1 kcal/mol
reaction energy: 72 ± 1 kcal/mol

reactant: C[C@:1]12CO[C@H:2]1CC[NH:3]2
product: C[C:1]1=[N:3]CC[CH2:2]OC1
bonds: broken C1–C2, N3–H4; formed C2–H4
barrier: 93 ± 1 kcal/mol
reaction energy: -2 ± 1 kcal/mol

reactant: ClCC[CH:2]=[S:1].O=C=[CH:4]C=[NH:3]
product: O=C=[C:4]=C[NH:3][S:1][CH2:2]CCCl
bonds: broken C4–H5; formed S1–N3, C2–H5
barrier: 32 ± 1 kcal/mol
reaction energy: -6 ± 1 kcal/mol

reactant: O=[C:3]=CC=[NH:2].S=[CH:1]CCCl
product: O=[C:3](/C=C/[NH2:2])[C:1](=S)CCCl
bonds: broken C1–H4; formed C1–C3, H4–N2
barrier: 54 ± 2 kcal/mol
reaction energy: -33 ± 1 kcal/mol

reactant: C=C1CNC([CH3:1])=C1[S:2][NH2:3]
product: C=C1CNC(=[CH2:1])C1=[S:2].[NH3:3]
bonds: broken C1–H4, S2–N3; formed N3–H4
barrier: 45 ± 1 kcal/mol
reaction energy: 10 ± 1 kcal/mol

reactant: C=C1CNC(C)=[C:1]1[S:2][NH2:3]
product: C=C1CNC(C)=[CH:1]1.[S:2]=[NH:3]
bonds: broken C1–S2, N3–H4; formed C1–H4
barrier: 68 ± 1 kcal/mol
reaction energy: 41 ± 1 kcal/mol

reactant: CC1=C(SN)C(=[CH2:1])C[NH:2]1
product: CC1=[N:2]CC([CH3:1])=C1SN
bonds: broken N2–H3; formed C1–H3
barrier: 80 ± 1 kcal/mol
reaction energy: -9 ± 1 kcal/mol

reactant: C1=C/C(=C/[CH:2]2C[CH2:1]2)[S+:3]=C1
product: C1=[CH:2]C[CH2:1][s+:3]2cccc21
bonds: broken C1–C2; formed C1–S3
barrier: 41 ± 1 kcal/mol
reaction energy: -1 ± 1 kcal/mol

reactant: C1=C/C(=[CH:3]/[CH:2]2C[CH2:1]2)[S+]=C1
product: C1=CC(=[C:3]=[CH:2]C[CH3:1])[S+]=C1
bonds: broken C1–C2, C3–H4; formed C1–H4
barrier: 46 ± 1 kcal/mol
reaction energy: 11 ± 1 kcal/mol

reactant: C[C:1]1([Cl:2])COCC[NH:3]1
product: C[C:1]1=[N:3]CCOC1.[ClH:2]
bonds: broken C1–Cl2, N3–H4; formed Cl2–H4
barrier: 21 ± 1 kcal/mol
reaction energy: 16 ± 1 kcal/mol

reactant: C1COC[C:2]([CH3:1])([Cl:3])N1
product: C1COC[C:2](=[CH2:1])N1.[ClH:3]
bonds: broken C1–H4, C2–Cl3; formed Cl3–H4
barrier: 26 ± 1 kcal/mol
reaction energy: 23 ± 1 kcal/mol

reactant: C1COC[C:2]([CH3:1])([Cl:3])N1
product: C1COC[CH:2]([CH2:1][Cl:3])N1
bonds: broken C1–H4, C2–Cl3; formed C1–Cl3, C2–H4
barrier: 65 ± 1 kcal/mol
reaction energy: 7 ± 1 kcal/mol

reactant: Cl[C:2]1([CH3:1])COCC[NH:3]1
product: Cl[C:2](COCC[NH2:3])=[CH2:1]
bonds: broken C1–H4, C2–N3; formed N3–H4
barrier: 79 ± 1 kcal/mol
reaction energy: 25 ± 1 kcal/mol

reactant: CC1(Cl)C[O:1][CH2:2][CH2:3]N1
product: CC(Cl)(C[OH:1])N[CH:3]=[CH2:2]
bonds: broken O1–C2, C3–H4; formed O1–H4
barrier: 87 ± 1 kcal/mol
reaction energy: 9 ± 1 kcal/mol

reactant: CC1(Cl)C[O:1][CH2:2][CH2:3]N1
product: C[C@@]1(Cl)C[O:1][C@@H:3]([CH3:2])N1
bonds: broken O1–C2, C3–H4; formed O1–C3, C2–H4
barrier: 107 ± 1 kcal/mol
reaction energy: -2 ± 1 kcal/mol

reactant: CN(C)[CH:1]1CC[C:2]1=[S:3]
product: CN(C)[C@@:1]12CC[C@@H:2]1[S:3]2
bonds: broken C1–H4; formed C1–S3, C2–H4
barrier: 31 ± 1 kcal/mol
reaction energy: -2 ± 1 kcal/mol

reactant: CN(C)[CH:1]1[CH2:2][CH2:3][C:4]1=S
product: C[N+](C)=[CH:1][CH2:2][C:4]([S-])=[CH2:3]
bonds: broken C1–C4, C2–C3; formed C2–C4
barrier: 46 ± 1 kcal/mol
reaction energy: 20 ± 1 kcal/mol

reactant: CN(C)C1C[CH2:1]C1=[S:2]
product: CN(C)C1C[CH:1]=C1[SH:2]
bonds: broken C1–H3; formed S2–H3
barrier: 57 ± 1 kcal/mol
reaction energy: 4 ± 1 kcal/mol

reactant: C[C@@H]1[S:1][S:2][C@H:3]1C=O
product: CC1[S:1](=[S:2])[CH:3]1C=O
bonds: broken S2–C3; formed S1–C3
barrier: 34 ± 2 kcal/mol
reaction energy: 10 ± 1 kcal/mol

reactant: C([C@@H:3]1SS[C@H:2]1[CH3:1])=[O:4]
product: C(=[CH:3]\SS[CH:2]=[CH2:1])/[OH:4]
bonds: broken C1–H5, C2–C3; formed O4–H5
barrier: 59 ± 1 kcal/mol
reaction energy: 10 ± 1 kcal/mol

reactant: CCOC(=O)N[O:1][CH2:2][OH:3]
product: CCOC(=O)N[OH:1].[CH2:2]=[O:3]
bonds: broken O1–C2, O3–H4; formed O1–H4
barrier: 52 ± 1 kcal/mol
reaction energy: 19 ± 1 kcal/mol

reactant: OCONC([O:3][CH2:2][CH3:1])=[O:4]
product: OCONC(=[O:3])[OH:4].[CH2:1]=[CH2:2]
bonds: broken C1–H5, C2–O3; formed O4–H5
barrier: 53 ± 1 kcal/mol
reaction energy: 19 ± 1 kcal/mol

reactant: CCOC(=[O:1])[NH:2]OCO
product: CCO/C([OH:1])=[N:2]\OCO
bonds: broken N2–H3; formed O1–H3
barrier: 54 ± 1 kcal/mol
reaction energy: 17 ± 1 kcal/mol

reactant: CC[O:1][C:2](=O)[NH:3]OCO
product: CC[OH:1].O=[C:2]=[N:3]OCO
bonds: broken O1–C2, N3–H4; formed O1–H4
barrier: 57 ± 1 kcal/mol
reaction energy: 36 ± 1 kcal/mol

reactant: CC1=[C:1]([Cl:2])[CH2:3]CCCC1
product: CC1=[C:1]=[CH:3]CCCC1.[ClH:2]
bonds: broken C1–Cl2, C3–H4; formed Cl2–H4
barrier: 72 ± 1 kcal/mol
reaction energy: 43 ± 1 kcal/mol

reactant: CC1=C(Cl)[CH2:1]CC[CH2:2][CH2:3]1
product: CC(/C(Cl)=[CH:1]/CC[CH3:2])=[CH2:3]
bonds: broken C1–H4, C2–C3; formed C2–H4
barrier: 80 ± 2 kcal/mol
reaction energy: 14 ± 1 kcal/mol